Computed reactions, easiest found (gas phase, electronic energies; products apart; closed-shell steps only)

Start: COC(=O)C/N=C/C(C)(C)C

| product | barrier (kcal/mol) | reaction energy (kcal/mol) | kind |
|---|---|---|---|
| C=C(O)OC.CC(C)(C)C#N | 62 ± 1 | 21 ± 1 |  |
| CO[C@@H]1C=N[C@H](C(C)(C)C)O1 | 70 ± 1 | 10 ± 1 |  |
| COC([O-])C[N+]#CC(C)(C)C | 74 ± 1 | 71 ± 1 | [1,4] hydrogen shift |
| C=O.CC(C)(C)/C=N/C[C]O | 106 ± 1 | 82 ± 1 | loss of formaldehyde |

Start: FCC/N=C/C(F)(F)F

| product | barrier (kcal/mol) | reaction energy (kcal/mol) | kind |
|---|---|---|---|
| C=C/N=C/C(F)(F)F.F | 62 ± 1 | 10 ± 1 | loss of hydrogen fluoride |
| FC(N1CC1)C(F)(F)F | 76 ± 1 | 10 ± 1 |  |
| C=NC(CF)C(F)(F)F | 76 ± 1 | -1 ± 1 | [1,3] shift of a group |
| FCCN1C(F)C1(F)F | 83 ± 1 | 26 ± 1 |  |
| F.FCCN=C=C(F)F | 89 ± 1 | 49 ± 1 | loss of hydrogen fluoride |
| F.FC/C=N/C=C(F)F | 96 ± 1 | 29 ± 1 | loss of hydrogen fluoride |
| F.FC/C=N\C=C(F)F | 100 ± 1 | 30 ± 1 | loss of hydrogen fluoride |

Start: C=CC/N=C/SC

| product | barrier (kcal/mol) | reaction energy (kcal/mol) | kind |
|---|---|---|---|
| CSC1CCC=N1 | 66 ± 1 | -18 ± 1 |  |
| C/C=C/N=C/SC | 76 ± 1 | -7 ± 1 | [1,3] hydrogen shift |
| C/C=C\N=C\SC | 90 ± 1 | -7 ± 1 | [1,3] hydrogen shift |

Start: N#CC/C=N\CF

| product | barrier (kcal/mol) | reaction energy (kcal/mol) | kind |
|---|---|---|---|
| C=N/C=C/C#N.F | 51 ± 1 | 10 ± 1 | loss of hydrogen fluoride |

Start: O=C(O)/C=N\CC1CO1

| product | barrier (kcal/mol) | reaction energy (kcal/mol) | kind |
|---|---|---|---|
| OC(O)=C/N=C/C1CO1 | 43 ± 1 | 9 ± 1 | [1,5] hydrogen shift |
| O=C(O)/C=N\C=C\CO | 56 ± 1 | -15 ± 1 |  |
| [CH2-]/[O+]=C\C/N=C\C(=O)O | 61 ± 2 | 45 ± 1 | ring opening |
| O=CCC/N=C\C(=O)O | 62 ± 2 | -23 ± 1 |  |
| CC(=O)C/N=C\C(=O)O | 62 ± 2 | -29 ± 1 |  |
| O[C@@H]1O[C@H]1/N=C/[C@H]1CO1 | 68 ± 1 | 31 ± 1 |  |
| O.O=C=C/N=C/C1CO1 | 68 ± 1 | 31 ± 1 | loss of water |
| C=NCC1CO1.O=C=O | 74 ± 1 | -8 ± 1 | loss of carbon dioxide |

Start: COC(=O)/C=N\CC1CO1

| product | barrier (kcal/mol) | reaction energy (kcal/mol) | kind |
|---|---|---|---|
| CO/C(O)=C/N=C\C1CO1 | 49 ± 1 | 14 ± 1 | [1,5] hydrogen shift |
| COC(=O)/C=N\C=C\CO | 57 ± 1 | -14 ± 1 |  |
| COC(=O)/C=N\C=C/CO | 57 ± 1 | -15 ± 1 |  |
| COC(=O)/C=N\CC(C)=O | 62 ± 2 | -28 ± 1 |  |
| COC(=O)/C=N\CCC=O | 63 ± 2 | -22 ± 1 |  |
| CO.O=C=C/N=C/C1CO1 | 65 ± 1 | 36 ± 1 | loss of methanol |
| COC1CN=CC(=O)OC1 | 66 ± 1 | -14 ± 1 |  |
| COC(O)=C=NCC1CO1 | 78 ± 1 | 41 ± 1 | [1,3] hydrogen shift |

Start: FC(F)(F)C/N=C/OC(F)(F)F

| product | barrier (kcal/mol) | reaction energy (kcal/mol) | kind |
|---|---|---|---|
| O=CN(CC(F)(F)F)C(F)(F)F | 64 ± 1 | -13 ± 1 | [1,3] shift of a group |
| F.FC(F)=C/N=C/OC(F)(F)F | 76 ± 1 | 30 ± 1 | loss of hydrogen fluoride |
| C=NC(OC(F)(F)F)C(F)(F)F | 95 ± 1 | 8 ± 1 | [1,3] shift of a group |
| FCC(F)(F)/N=C/OC(F)(F)F | 105 ± 1 | 7 ± 1 |  |
| FC(F)(F)C/C=N/OC(F)(F)F | 106 ± 1 | 25 ± 1 |  |

Start: CC(=O)N/C=N/C[SiH3]

| product | barrier (kcal/mol) | reaction energy (kcal/mol) | kind |
|---|---|---|---|
| C=C([O-])/[NH+]=C\NC[SiH3] | 38 ± 1 | 36 ± 1 | [1,5] hydrogen shift |
| C/C(O)=N\C=N\C[SiH3] | 42 ± 1 | 11 ± 1 | [1,3] hydrogen shift |
| CC(=O)/N=C/NC[SiH3] | 44 ± 1 | 0 ± 1 | [1,3] hydrogen shift |
| C=C(O)N/C=N/C[SiH3] | 72 ± 1 | 21 ± 1 | [1,3] hydrogen shift |
| C.O=C=N/C=N/C[SiH3] | 87 ± 1 | 19 ± 1 | loss of methane |